Reactions found by calculation (gas phase, no zero-point energy; reactants and products apart; closed-shell steps only; from a machine-learned potential)

C[P:1]1C(O)O[CH2:2]1.S[C@@:3]12C[C@@H:6]1[O:5][CH2:4]2>>C[P:1]1[C@H](O)O[CH2:2][C@@H:6](C[C:3](S)=[CH2:4])[O:5]1
broken P1-C2, C3-C6, C4-O5; formed P1-O5, C2-C6
barrier 65.1 ± 0.8 kcal/mol   energy change -72.6 ± 0.8 kcal/mol

Cl[C:3]1=[CH:4]SC1.NC/C([SH:1])=[CH:2]\Cl>>NCC(=[S:1])[C@H:2](Cl)[C@H:4]1SC[C@@H:3]1Cl
broken S1-H5; formed C2-C4, H5-C3
barrier 20.0 ± 0.8 kcal/mol   energy change -31.9 ± 0.8 kcal/mol

Cl[C:3]1=[CH:4]SC1.NC/C([SH:1])=[CH:2]\Cl>>NCC(=[S:1])[CH:2](Cl)[C:3]1(Cl)CS[CH2:4]1
broken S1-H5; formed C2-C3, H5-C4
barrier 22.4 ± 0.8 kcal/mol   energy change -27.3 ± 0.8 kcal/mol

Cl[C:3]1=[CH:4]SC1.N[CH2:1]/C(S)=[CH:2]\Cl>>N/[CH:1]=C(\S)[C@H:2](Cl)[C@H:4]1SC[C@@H:3]1Cl
broken C1-H5; formed C2-C4, H5-C3
barrier 32.2 ± 0.8 kcal/mol   energy change -38.4 ± 0.8 kcal/mol

CC/N=C(/O)[O:1]/[N:2]=[N:3]\[F:4]>>CC/N=C(/O)[O:1][F:4].[N:2]#[N:3]
broken O1-N2, N3-F4; formed O1-F4
barrier 20.4 ± 2.1 kcal/mol   energy change -27.2 ± 0.6 kcal/mol

CCC(C[SiH2]C)[O:1][CH2:2][OH:3]>>CCC(C[SiH2]C)[OH:1].[CH2:2]=[O:3]
broken O1-C2, O3-H4; formed O1-H4
barrier 46.7 ± 0.6 kcal/mol   energy change 17.3 ± 0.6 kcal/mol

CC[CH:1]([CH2:2][SiH2]C)[O:3]CO>>CC/[CH:1]=[CH:2]/[SiH2]C.OC[OH:3]
broken C1-O3, C2-H4; formed O3-H4
barrier 66.2 ± 0.6 kcal/mol   energy change 15.5 ± 0.6 kcal/mol

C[SiH2]C[CH:2]([CH2:1]C)[O:3]CO>>C[SiH2]C/[CH:2]=[CH:1]\C.OC[OH:3]
broken C1-H4, C2-O3; formed O3-H4
barrier 72.1 ± 0.6 kcal/mol   energy change 15.0 ± 0.6 kcal/mol

CC[CH:1](C[SiH2]C)[O:2][CH2:3]O>>CC[C:1](C[SiH2]C)=[O:2].O[CH3:3]
broken C1-H4, O2-C3; formed C3-H4
barrier 78.4 ± 0.6 kcal/mol   energy change 5.8 ± 0.6 kcal/mol

CCC(C[SiH2:1]C)O[CH2:2][OH:3]>>CC[C@H]1C[Si@@H:1](C)[CH2:2]O1.[OH2:3]
broken Si1-H4, C2-O3; formed Si1-C2, O3-H4
barrier 81.9 ± 0.6 kcal/mol   energy change -3.0 ± 0.6 kcal/mol

CC(C)[CH:3](N=[CH2:4])[CH:2]=C=[CH2:1]>>CC(C)/[CH:3]=N/[CH2:4][CH2:1]C#[CH:2]
broken C2-C3; formed C1-C4
barrier 32.1 ± 0.6 kcal/mol   energy change -3.5 ± 0.6 kcal/mol

C=[C:1]=[CH:2]C(C(C)C)[N:3]=[CH2:4]>>C=[C:1]1[C@H:2]2[C@H](C(C)C)[N:3]2[CH2:4]1
formed C1-C4, C2-N3
barrier 36.0 ± 0.7 kcal/mol   energy change 3.9 ± 0.6 kcal/mol

C=[C:1]=C[CH:2](C(C)C)[N:3]=[CH2:4]>>C=[CH:1]/C=[CH:2]/C(C)C.[N:3]#[CH:4]
broken C2-N3, C4-H5; formed C1-H5
barrier 41.5 ± 0.6 kcal/mol   energy change -12.9 ± 0.6 kcal/mol

CO[CH:4]1/C(=[CH:1]\C)C(=[S:2])[O:3]1>>CO/[CH:4]=C1/C(=[O:3])[S:2][CH:1]1C
broken O3-C4; formed C1-S2
barrier 27.9 ± 0.7 kcal/mol   energy change -17.1 ± 0.6 kcal/mol

C/C=[C:1]1/[C:2](=S)[O:3][CH:4]1OC>>CC=[C:1]=[CH:4]OC.S=[C:2]=[O:3]
broken C1-C2, O3-C4
barrier 34.0 ± 0.6 kcal/mol   energy change 1.2 ± 0.6 kcal/mol

C/C=[C:1]1/[C:2](=S)[O:3][CH:4]1OC>>CC=[C:1]=[C:2]=S.CO[CH:4]=[O:3]
broken C1-C4, C2-O3
barrier 56.5 ± 0.7 kcal/mol   energy change 18.0 ± 0.6 kcal/mol

C/[CH:1]=C1/C(=[S:2])OC1O[CH3:3]>>C[C@@H:1]1C2=C([SH:2])O[C@H]2O[CH2:3]1
broken C3-H4; formed C1-C3, S2-H4
barrier 90.2 ± 0.7 kcal/mol   energy change 17.0 ± 0.6 kcal/mol